Loss of acetaldehyde, calculated (gas phase, electronic energies; products apart; closed-shell steps only)

(barrier, reaction energy; kcal/mol)
- N#CCC(O)CC=O → CC=O.N#CCC=O: 94.2 ± 0.6, 18.9 ± 0.6
- O=CCC(O)Br → CC=O.O=CBr: 92.6 ± 0.4, 12.8 ± 0.4
- C=COC1(Cl)CC(=O)C(=O)N1 → CC=O.O=C1C=C(Cl)NC1=O: 47.5 ± 0.8, 8.1 ± 0.8
- O=CCC(O)[SiH3] → CC=O.O=C[SiH3]: 94.7 ± 0.5, 20.3 ± 0.4
- CC(=O)C(O)CC=O → CC(=O)C=O.CC=O: 98.7 ± 0.4, 19.4 ± 0.3
- O=CCC(O)S → CC=O.OC=S: 77.7 ± 0.4, 9.8 ± 0.4